Calculated start, saddle point and product (gas phase, electronic energies; from a machine-learned potential, ±0.018 eV)

C=C/C=C(\O)[C@@H]1OC[C@H]1O → C/C=C\C(=O)[C@@H]1OC[C@H]1O ([1,5] hydrogen shift)

Reactant (Å):
C 0.2 -0.7 -3.3
C 0.0 0.5 -2.7
C 0.0 0.8 -1.3
C -0.6 0.0 -0.4
O -1.2 -1.1 -0.6
C -0.6 0.4 1.1
O 0.1 1.6 1.4
C 0.8 0.9 2.5
C 0.4 -0.5 2.0
O -0.2 -1.3 3.0
H 0.4 -1.6 -2.7
H 0.1 -0.9 -4.3
H -0.1 1.3 -3.4
H 0.5 1.7 -1.0
H -1.3 -1.3 -1.5
H -1.6 0.4 1.5
H 0.4 1.1 3.5
H 1.9 1.1 2.5
H 1.1 -1.0 1.5
H -0.5 -2.1 2.6

Transition state (Å), 1.00 eV above it:
C -0.3 -0.8 -3.1
C 0.1 0.5 -2.7
C 0.4 0.7 -1.3
C -0.3 -0.1 -0.4
O -0.8 -1.2 -0.7
C -0.5 0.3 1.0
O 0.2 1.5 1.4
C 0.7 0.9 2.6
C 0.3 -0.5 2.1
O -0.4 -1.2 3.0
H 0.3 -1.6 -2.9
H -0.8 -0.8 -4.1
H 0.0 1.3 -3.3
H 0.7 1.7 -1.0
H -1.0 -1.1 -2.0
H -1.5 0.3 1.3
H 0.2 1.2 3.5
H 1.8 1.1 2.7
H 1.2 -1.0 1.7
H -0.6 -2.1 2.7

Product (Å), at -0.34 eV:
C -0.5 -0.8 -3.3
C 0.0 0.4 -2.6
C 0.1 0.7 -1.3
C -0.3 -0.2 -0.3
O -0.6 -1.4 -0.4
C -0.4 0.3 1.2
O 0.3 1.5 1.4
C 0.8 1.0 2.7
C 0.4 -0.4 2.2
O -0.3 -1.2 3.2
H 0.3 -1.6 -3.2
H -0.7 -0.6 -4.3
H 0.4 1.2 -3.3
H 0.5 1.7 -1.0
H -1.3 -1.2 -2.7
H -1.5 0.4 1.4
H 0.2 1.3 3.5
H 1.9 1.2 2.8
H 1.2 -1.0 1.8
H -0.6 -2.0 2.8

Changing bonds at start, saddle and product (Å; atoms numbered as listed): O5-H15 0.97, 1.26, 2.38; C1-H15 2.32, 1.37, 1.09